Retro-[4+2] cycloaddition, calculated (gas phase, electronic energies; products apart; closed-shell steps only; ±3 kJ/mol)

reaction energy, barrier in kJ/mol
CC1(CBr)C=CNCO1 | C/C(=C\C=N)CBr.C=O | 110 | 187
O=C1OC(O)(F)N=C=C1F | O/C(F)=N/C#CF.O=C=O | -74 | 89
N=CC1=NN(CO)CCO1 | C=C.N=CC(=O)/N=N/CO | 164 | 275
ClC1BNN=C=C1 | B=N.N#C/C=C\Cl | -123 | 64
O=C1OCC=NO1 | C=CN=O.O=C=O | 28 | 186
O=C1OC(O)(F)N=C=C1F | N#CC(F)=C=O.O=C(O)F | -107 | 47